Calculated relative energies of isomers, eV (gas phase, electronic energies; best shapes found; machine-learned potential)

C[C@H]1N[C@H](O)C1(C)C  0.00
C=C(C)C(O)NCC  0.02 ± 0.02
CCN/C=C(\C)CO  0.18 ± 0.02

CCN1OP[C@](C)(N)[C@H]1[SiH3]  0.00
CCN(OP)C([SiH3])C(C)=N  0.64 ± 0.03
C=C(N)C([SiH3])N(CC)OP  0.71 ± 0.03
C=C(N)C([SiH3])[NH+](CC)O[PH-]  2.21 ± 0.03

C[C@H]1OC(C)(C)[C@@H]1N  0.00
C[C@H]1C[C@](C)(CN)O1  0.07 ± 0.02
C=COC(C)(C)CN  0.25 ± 0.02

CC(Br)C(=N)CS  0.00
C[C@H](Br)[C@@]1(N)CS1  0.03 ± 0.02
C/C(Br)=C(\N)CS  0.14 ± 0.02

CC[Si]1(C)CO1  0.00
C=[Si](CC)OC  0.49 ± 0.02
C/C=[Si](\C)OC  0.50 ± 0.02
[CH]O[SiH](C)CC  1.69 ± 0.02
C/C=[Si](/C)CO  1.69 ± 0.02
C=[Si](CC)CO  1.71 ± 0.02

CC(C#N)/C=C\O  0.00
CC1C=C/C1=N\O  2.25 ± 0.02
C=CC(C)C#[N+][O-]  2.36 ± 0.02
C/C=C/C=C=NO  2.50 ± 0.02
CC1CC=C1N=O  2.87 ± 0.09
CC1=CC=C1NO  4.21 ± 0.02